Loss of ketene, calculated (electronic energies, gas phase; products apart; closed-shell steps only; machine-learned potential)

(reaction energy, barrier; kJ/mol)
C=C(O)C(N)Cl | C=C=O.NCCl | +71 ± 2 | 415 ± 2
C=C(O)/N=C1\CC1C | C=C=O.CC1CC1=N | +66 ± 2 | 164 ± 2
CC/C(=C/N)OC(C)=O | C=C=O.CCC(=O)CN | +115 ± 3 | 264 ± 3
CC(=O)SC#CC(=O)Br | C=C=O.O=C(Br)C=C=S | +49 ± 3 | 179 ± 3
C=C(O)C1=C=C(C)N(C)CC1 | C=C=O.CC1=C=CCCN1C | +116 ± 3 | 470 ± 9
C=C(C)N(C)C(=C)O | C=C(C)NC.C=C=O | +51 ± 2 | 158 ± 2